Loss of formaldehyde, calculated reaction energy (gas phase, no zero-point energy; products apart, ions in contact; closed-shell steps only; machine-learned potential)

reaction energy in kcal/mol
CCC(=C=C=C=O)CO → C=O.CCC=C=C=C=O: 20.6 ± 0.4
C=C1N[C@@H]1[C@@H](C)CO → C=C1NC1CC.C=O: 20.2 ± 0.6
CCC[C@@H]1CC[C@@]1(Br)CO → C=O.CCC[C@@H]1CC[C@@H]1Br: 22.5 ± 0.7
C=CCC(C)COC → C=CCC(C)C.C=O: 9.0 ± 0.3
C=C=C(N)CO → C=O.CC#CN: 22.3 ± 0.4
COC(F)(C#N)C(=O)Br → C=O.N#C/C(F)=C(/O)Br: 26.9 ± 0.6
C=C(COC)C(C)CC → C=C(C)C(C)CC.C=O: 6.9 ± 0.4
COCC(C)(N)CO → C=O.COCC(C)N: 23.5 ± 0.6
NC(F)N(C=C=O)CO → C=O.NC(F)NC=C=O: 20.9 ± 0.6
C=CCCN(C#[S+])COC → C=CCCN=C=[S+]C.C=O: 0.9 ± 0.7